Computed reactions and their energies (electronic energies, gas phase; relative to separate molecules; products apart, ions in contact)

reaction, reaction energy (kJ/mol)
C=C(Cl)C(C)F.CPC(=O)CF >> CPC(O)(CF)C/C(Cl)=C(/C)F  -48 ± 4
C=C(Cl)C(C)F.CPC(=O)CF >> CPC[C@@](Cl)(C(=O)CF)[C@H](C)F  -98 ± 4
C1=CNCC1.O=C=C1NCN1 >> O=C(C1=NCN1)C1CCCN1  -234 ± 3
C1=CNCC1.O=C=C1NCN1 >> C1=C[N-]CC1.O=CC1=[NH+]CN1  19 ± 9
FC1(F)OC1S >> F.O=C(F)C=S  -51 ± 2
FC1(F)OC1S >> OC(F)(F)C=S  -81 ± 2
FC1(F)OC1S >> O=C(F)C(F)S  -101 ± 2
FC1(F)OC1S >> O=CC(F)(F)S  -47 ± 2
C=N[SiH]1NCCCC1=O >> C=N/[Si-]=[NH+]/CCCC=O  93 ± 3
C=N[SiH]1NCCCC1=O >> C1=C2OCN[SiH]2NCC1  0 ± 3
C=N[SiH]1NCCCC1=O >> C=CN[SiH](N=C)C(=C)O  65 ± 3
C=N[SiH]1NCCCC1=O >> C=N[Si-]1[NH+]2CCCC21O  143 ± 3
C=N[SiH]1NCCCC1=O >> C=N[SiH]1NCCC=C1O  16 ± 3
C=N[SiH]1NCCCC1=O >> C=N[Si@@H]1N2CCC[C@@]21O  140 ± 3
C=N[SiH]1NCCCC1=O >> C=N[SiH](N=C)C(=O)CC  80 ± 3